Addition: 10 computed examples (gas phase, electronic energies; relative to separate molecules; closed-shell steps only)

(reaction energy; kcal/mol)
- Cl.N=CCO → NC(Cl)CO: -18.5 ± 0.3
- C=P.CC#CC=N → CC(=C=C=N)CP: -19.8 ± 0.5
- CP(C)C=N.F → CP(C)C(N)F: -15.2 ± 0.4
- F.N=CBr → NC(F)Br: -11.4 ± 0.3
- CC#CC=N.O=CO → C=C=C(C=N)C(O)O: -0.2 ± 0.6
- C=C(F)N=O.C[C@]1(O)O[C@@H]1Cl → C/C(F)=N\O[C@]1(Cl)O[C@]1(C)O: -39.8 ± 0.8
- C=CO.N=CF → O=CCNCF: -17.4 ± 0.4
- CBC.N=Cc1ccc(F)cc1 → CB(C)[C@@]1(F)C=C[C@H](C=N)C=C1: +7.3 ± 0.8
- C=CN(C)C.N=CCN → CC(/N=C\CN)N(C)C: -14.7 ± 0.6
- CCO.N=Cc1ccc(N)cc1 → N=CC1=CCC(N)=CC1CCO: +12.0 ± 0.8